Calculated relative energies of isomers, kJ/mol (electronic energies, gas phase; best shapes found; ±3 kJ/mol)

isomer,energy
CN/C=C(/C)C(=N)OC,0
C/N=C/C(C)C(=N)OC,9
C/N=C/C(C)=C(\N)OC,27